Easiest reactions found, calculated (gas phase, no zero-point energy; relative to separate molecules; products apart, ions in contact; closed-shell steps only)

reaction, barrier, reaction energy (kcal/mol)
CCC(=S)BO>>C/C=C(/S)BO  58.7 ± 0.5  -0.7 ± 0.4
CCC(=S)BO>>CC/C(S)=B/O  65.2 ± 2.1  25.0 ± 0.4
CCC(=S)BO>>OB1CCC1=S.[H][H]  66.7 ± 0.5  37.0 ± 0.4
CN(C)SC#N.N/N=C(\O)CF>>CN(C)SC(=N)C(O)(CF)N=N  37.7 ± 0.8  -0.9 ± 0.8
CN(C)SC#N.N/N=C(\O)CF>>CN(C)SC(=N)O/C(CF)=N\N  57.2 ± 0.8  -6.0 ± 0.8
NC(=O)C(=S)Cc1ccccc1>>N=C(O)C(=S)Cc1ccccc1  48.8 ± 0.8  13.8 ± 0.8
NC(=O)C(=S)Cc1ccccc1>>N=C1OC2(C=CC=CC2)CC1=S  78.3 ± 0.8  38.7 ± 0.8
NC(=O)C(=S)Cc1ccccc1>>N=C=O.S=CCc1ccccc1  85.3 ± 0.8  20.2 ± 0.8
NC(=O)C(=S)Cc1ccccc1>>N=C1O[C@@H]2C=CC=C[C@H]2CC1=S  90.9 ± 0.8  44.9 ± 0.8
NC(=O)C(=S)Cc1ccccc1>>O=C1N[C@@H]2C=CC=C[C@H]2CC1=S  93.6 ± 0.8  28.2 ± 0.8
CC1O[SiH2]1.NCOC=O>>CCO[SiH2]NCOC=O  17.5 ± 0.7  -60.1 ± 0.6
C=NC(C)SN.CSCC(=O)S>>C=NC(C)SN.CSCC(O)=S  4.6 ± 0.8  2.4 ± 0.8
C=NC(C)SN.CSCC(=O)S>>CSCC(O)(S)C/N=C(\C)SN  45.1 ± 0.8  -17.9 ± 0.8
BC(Cl)(CF)CCC>>BF.C=C(Cl)CCC  17.6 ± 0.6  -25.1 ± 0.6
BC(Cl)(CF)CCC>>B/C(=C\F)CCC.Cl  56.7 ± 0.6  10.3 ± 0.6
BC(Cl)(CF)CCC>>B=C(CF)CCC.Cl  66.2 ± 0.6  31.7 ± 0.6
NCC(=S)c1ccncc1>>N/C=C(/S)c1ccncc1  53.3 ± 0.7  -3.7 ± 0.7
NCC(=S)c1ccncc1>>C=N.S=Cc1ccncc1  74.2 ± 2.1  25.2 ± 0.7
NCC(=S)c1ccncc1>>S=C1CNC12C=CN=CC2  86.7 ± 0.7  40.0 ± 0.7
NCC(=S)c1ccncc1>>C=[NH+]C([S-])c1ccncc1  90.5 ± 0.8  30.9 ± 0.7
C=CCS(=O)[O-]>>C=CCOS[O-]  37.4 ± 0.4  30.7 ± 0.4
C=CCS(=O)[O-]>>C=C/C=S(/[O-])O  41.6 ± 0.4  26.8 ± 0.4
C=CCS(=O)[O-]>>C=C/C=S(\[O-])O  43.7 ± 0.4  27.1 ± 0.4
C=CCS(=O)[O-]>>C=C=C.[O-]SO  57.3 ± 0.4  49.7 ± 0.5
C=CCS(=O)[O-]>>C=COS(=C)[O-]  64.4 ± 0.4  35.6 ± 0.5
C=CC(C)(N)NC(C)(C)F>>C=CC(C)(N)N=C(C)C.F  40.9 ± 0.7  15.1 ± 0.7
C=CC(C)(N)NC(C)(C)F>>C=C/C(C)=N\C(C)(C)F.N  50.9 ± 0.7  9.6 ± 0.7
C=CC(C)(N)NC(C)(C)F>>C=CC(C)=N.CC(C)(N)F  59.3 ± 0.7  6.4 ± 0.7
C=CC(C)(N)NC(C)(C)F>>C=CC(=C)NC(C)(C)F.N  68.8 ± 0.7  11.0 ± 0.7
C=CC(C)(N)NC(C)(C)F>>C=C(C)F.C=CC(C)(N)N  78.0 ± 0.7  23.4 ± 0.7
C=CC(C)(N)NC(C)(C)F>>C/C(N)=N/C(C)(C)F.C=C  78.0 ± 0.8  6.8 ± 0.7
C=CC(C)(N)NC(C)(C)F>>C[C@@H]1N(C(C)(C)F)[C@]1(C)N  78.5 ± 2.1  4.7 ± 0.7
C=CC(C)(N)NC(C)(C)F>>C=C.CC(=N)NC(C)(C)F  81.9 ± 0.7  10.0 ± 0.7
C=CC(C)(N)NC(C)(C)F>>C.C=C/C(N)=N\C(C)(C)F  88.8 ± 0.7  4.9 ± 0.7
FC(F)(F)CC([SiH3])=S>>FC(F)(F)CC1[SiH2]S1  47.1 ± 0.6  -21.2 ± 0.6
FC(F)(F)CC([SiH3])=S>>FC(F)(F)CC(=[SiH2])S  53.9 ± 2.1  16.3 ± 0.6
FC(F)(F)CC([SiH3])=S>>FC(F)(F)/C=C(/[SiH3])S  60.4 ± 0.6  1.0 ± 0.6
FC(F)(F)CC([SiH3])=S>>F.FC(F)=CC([SiH3])=S  70.4 ± 0.6  25.3 ± 0.6
FC(F)(F)CC([SiH3])=S>>C=C(F)F.FC([SiH3])=S  74.3 ± 0.6  37.5 ± 0.6
C/C=C(\C=N)C(O)(O)C(C)=N>>C/C=C(\C=N)C(=O)C(C)=N.O  54.6 ± 0.8  10.8 ± 0.8
BC1=C(C)CNCC1>>[BH2-]=C1CC[NH+]=CC1C  43.2 ± 0.6  34.0 ± 0.6
BC1=C(C)CNCC1>>C[C@@]12B[C@H]1CCNC2  51.3 ± 0.6  40.5 ± 0.6
BC1=C(C)CNCC1>>BC(=C)C(C)CN=C  74.7 ± 0.6  19.6 ± 0.6
BC1=C(C)CNCC1>>BC(CC=N)C(=C)C  74.8 ± 0.6  12.8 ± 0.6
BC1=C(C)CNCC1>>B/C(=C\C)CCN=C  112.4 ± 0.6  18.3 ± 0.6